[1,3] hydrogen shift, calculated (gas phase, electronic energies; closed-shell steps only)

(reaction energy; kJ/mol)
CC(=O)CCC(=O)/C=C(\O)CF>>C=C(O)CCC(=O)/C=C(\O)CF  54 ± 4
COCCC(=O)/C=C\O>>COCCC(O)=C=CO  157 ± 2
C#C/C(O)=C\C(=O)CCN>>C#CC(=O)CC(=O)CCN  -20 ± 3
N=CC1NOCC(=O)O1>>N=CC1NOC=C(O)O1  88 ± 3
C/C=N/N(CC)C1CC1>>C/C=N/[NH+](CC)C1[CH-]C1  290 ± 3
C=CC(O)(F)N=C=C(O)Cl>>C=CC(O)(F)/N=C\C(=O)Cl  -117 ± 3
C/C(O)=C/C(=O)CCCO>>C/C(O)=C/C(O)=C/CCO  82 ± 2
C=C(C)/C(O)=C/C(=O)CC(F)F>>C=C(C)C(=O)CC(=O)CC(F)F  24 ± 4
O=CCC(=O)/C=C(\O)S>>O=CCC(=O)CC(O)=S  8 ± 3
BSC1=C=C(O)N=C1F>>BSC1=C=C([O-])[NH+]=C1F  -45 ± 9
CC(F)C(=O)C#CF>>C/C(F)=C(\O)C#CF  35 ± 2
CC(=O)CC(=O)/C=C\O>>CC(=O)CC(O)=C=CO  151 ± 2
CS(=O)(=O)CC(=O)/C=C(/O)Br>>CS(=O)(=O)CC(=O)CC(=O)Br  -66 ± 3
N/C=C1/COC(=O)C1>>N/C=C1\C=C(O)OC1  86 ± 2